Calculated reactions, lowest barriers found (electronic energies, gas phase; relative to separate molecules; products in contact; ±2 kJ/mol)

From NCC(=S)OCl.N[C@H]1N[C@H]2C[C@@H]12
  NC[C@H](OCl)SN[C@H]1N[C@H]2C[C@@H]12   activation energy 222 kJ/mol   ΔE = 4 kJ/mol  (addition)

---

From CC(N)(Br)CN1C=C1
  CC(=[NH2+])CN1C=C1.[Br-]   activation energy 59 kJ/mol   ΔE = 22 kJ/mol  (dissociation)

---

From C=C[C-](O)/[O+]=[SiH]/C
  C=CC(O)/[O+]=[Si-]\C   activation energy 11 kJ/mol   ΔE = -99 kJ/mol  ([1,3] hydrogen shift)
  C=CC(=O)[OH+][SiH-]C   activation energy 151 kJ/mol   ΔE = 16 kJ/mol  ([1,3] hydrogen shift)